Computed activation energies (electronic energies, gas phase)

Start: CC1(C=O)C=CN1
  C/C(C=O)=C/C=N   barrier 23 ± 1 kcal/mol  (ring opening)
  C[C@]12N=C[C@H]1[C@H]2O   barrier 42 ± 1 kcal/mol
  C[C@]12CO[C@H]1C=N2   barrier 75 ± 2 kcal/mol